Isomers by computed energy, eV (gas phase, electronic energies; best shapes found; machine-learned potential, ±0.02 eV)

C=NC(N)(NC)C(C)=O < C=C1OCNC1(N)NC < C=NC(N)(NC)C(=C)O
0.00, 0.08, 0.54

CN1C=CNC1 < C=NC/C=N/C < C=[NH+][CH-]/C=N/C < C=[N+]1[CH-]CNC1 < C[NH+]1C=C[N-]C1 < CN1[CH-][NH+]=CC1
0.00, 0.22, 0.90, 1.16, 1.29, 1.34

NC(=O)c1cccc(Cl)c1 < N=C(O)c1cccc(Cl)c1 < O=C1NC12C=CCC(Cl)=C2
0.00, 0.50, 2.81

C=C(C)c1ccccc1 < CC1=C2C=CC=CC2C1 < C=C1CC12C=CCC=C2 < C=C(C)[C@@]12C=C[C@H]3[C@@H]1[C@H]32
0.00, 1.82, 2.30, 3.26

O=C1/C(=C\Cl)[C@@H]2C=N[C@H]12 < O=C=C=C(Cl)C1CC=N1 < C=C/N=C/C(=O)C#CCl < O=C(C#CCl)C1CC=N1
0.00, 0.16, 0.28, 0.61

NCC1CCOC1 < C=C(CN)CCO < CC1(CN)CCO1
0.00, 0.27, 0.42